Isomers by computed energy, eV (gas phase, no zero-point energy; best shapes found; from a machine-learned potential, ±0.02 eV)

N=C(Br)C(=O)CO  0.00
N=C1OCC1(O)Br  0.45
N=C(Br)C1(O)CO1  0.75